Easiest reactions found, calculated (gas phase, no zero-point energy; from a machine-learned potential, ±0.5 kcal/mol)

Reactant: CC/N=N/OSCl
Product: CC/N=N/S(=O)Cl
Barrier: 3.1 kcal/mol
Reaction energy: -20.9 kcal/mol